Calculated reactions, lowest barriers found (electronic energies, gas phase; reactants and products apart; closed-shell steps only)

C=C1[C@H](C)[C@@]1(F)[C@@H](C)O

| product | barrier (kJ/mol) | reaction energy (kJ/mol) |
|---|---|---|
| CC1=C(F)C1C.CC=O | 256 ± 3 | 129 ± 3 |
| C=C[C@H](C)[C@]1(F)O[C@@H]1C | 267 ± 3 | -53 ± 3 |
| C=C1/C(=C(/C)O)C1C.F | 297 ± 3 | 52 ± 3 |
| C[C@H]1O[C@@]2(C)[C@H](C)[C@@]12F | 303 ± 3 | 6 ± 3 |
| C=C[C@@]1(F)C(=C)[C@@H]1C.O | 315 ± 3 | 65 ± 3 |

C=[N+](C)[O-].COCCF

| product | barrier (kJ/mol) | reaction energy (kJ/mol) |
|---|---|---|
| COCC(F)CN(C)O | 195 ± 3 | -97 ± 3 |
| CN(O)CCOCCF | 198 ± 3 | -91 ± 3 |
| C=NC.C[O+]([O-])CCF | 307 ± 3 | 268 ± 3 |
| CCN(C)O.O=CCF | 353 ± 9 | -70 ± 3 |

C[C@@]1(O)C[C@@H](S)C1

| product | barrier (kJ/mol) | reaction energy (kJ/mol) |
|---|---|---|
| CC1=CC(S)C1.O | 305 ± 2 | 71 ± 2 |
| CC1(O)C=CC1.S | 313 ± 2 | 107 ± 2 |
| CC(=O)CC(C)S | 314 ± 2 | -75 ± 2 |
| C=C1CC(S)C1.O | 316 ± 2 | 75 ± 2 |

CC(=O)OC(=O)CCO.O=[O+][O-]

| product | barrier (kJ/mol) | reaction energy (kJ/mol) |
|---|---|---|
| CC(=O)OC(=O)C(CO)OOO | 118 ± 9 | -174 ± 2 |

COP(C)[SiH2]C(C)S

| product | barrier (kJ/mol) | reaction energy (kJ/mol) |
|---|---|---|
| CO[Si@H](PC)[C@H](C)S | 254 ± 9 | -105 ± 2 |
| CC[SiH](S)P(C)OC | 261 ± 2 | -115 ± 2 |
| C=C[SiH2]P(C)OC.S | 293 ± 2 | 90 ± 2 |
| CC=S.COP(C)[SiH3] | 307 ± 2 | 123 ± 2 |
| C/C=[SiH]/P(C)OC.S | 309 ± 2 | 160 ± 2 |

FCC1CCC1.N

| product | barrier (kJ/mol) | reaction energy (kJ/mol) |
|---|---|---|
| F.NCC1CCC1 | 271 ± 2 | -7 ± 2 |
| C=CCCCN.F | 343 ± 9 | -21 ± 2 |
| CCCC(N)CF | 352 ± 9 | -84 ± 2 |
| CCC(CN)CF | 363 ± 9 | -77 ± 2 |